Easiest reactions found, calculated (gas phase, electronic energies; reactants and products apart; closed-shell steps only; from a machine-learned potential, ±0.02 eV)

reaction, barrier, reaction energy (eV)
C#C[C@@](O)(C(C)=O)[C@H](C)O>>C#C/C(O)=C(\C)O.CC=O  1.53  0.89
C#C[C@@](O)(C(C)=O)[C@H](C)O>>C#C[C@]1(O)[C@H](C)O[C@@]1(C)O  2.12  0.50
C#C[C@@](O)(C(C)=O)[C@H](C)O>>CC(=O)C=C=C(O)C(C)O  2.63  -0.18
C#C[C@@](O)(C(C)=O)[C@H](C)O>>C#C/C(C(C)=O)=C(\C)O.O  3.30  -0.36
C#C[C@@](O)(C(C)=O)[C@H](C)O>>C=C1O[C@@H](C)[C@]1(O)C(C)=O  3.48  -0.54
C#C[C@@](O)(C(C)=O)[C@H](C)O>>C.C#CC(O)(C=O)C(C)=O  3.95  0.70
C#C[C@@](O)(C(C)=O)[C@H](C)O>>C#CC(=O)C(C)O.CC=O  4.39  0.79
C=C1OC(=N)C1=C>>C=C(O)C(=C)C#N  2.26  -0.88
C=C1OC(=N)C1=C>>C=C=C=N.C=C=O  2.41  1.71
C=C1OC(=N)C1=C>>C=C=C=C.N=C=O  2.92  0.68
C=C1OC(=N)C1=C>>C=CC(=C)OC#N  3.99  0.02
C=CC1C[O+]1[BH2-]C>>C=CCCOBC  1.57  -2.74
C=CC1C[O+]1[BH2-]C>>C=CC(C)OBC  1.87  -2.82
C=CC1C[O+]1[BH2-]C>>C=CC=C.CBO  2.08  -2.28
C=CC1C[O+]1[BH2-]C>>BOC(C=C)CC  2.27  -2.31
C=CC1C[O+]1[BH2-]C>>C=C=CC[OH+][BH2-]C  2.91  0.07
O.O=[N+]([O-])/C=C/C1CO1>>O/C=C/C1CO1.O=NO  2.42  0.06